Isomers, calculated energies in kJ/mol (gas phase, no zero-point energy; best shapes found)

CCC1([SiH3])SCC1(C)C < C=C(C)CSC([SiH3])CC < C=C(CS)CC([SiH3])CC
0, 18 ± 3, 32 ± 3

---

C/[N+]([O-])=N/C(N)=S < C/N=N\C(N)=S=O < CN1N=C(N)SO1 < CN1NC(=N)SO1
0, 29 ± 2, 56 ± 2, 105 ± 2

---

CCC1(N)CCCOC1 < CCC1(CN)CCCO1 < CCC(CN)CCC=O < C=CCC(O)(CC)CN < CC/C(=C/CCO)CN ≈ CC/C(=C\CCO)CN
0, 5 ± 3, 23 ± 3, 41 ± 3, 64 ± 3, 64 ± 3

---

O=CC1=C(CO)CC1 < O=CC1=CCC1CO < O=C=C1CCC1CO < OC1=C2CCC2CO1 < OC#CCC/C=C/O
0, 1 ± 1, 17 ± 1, 35 ± 1, 106 ± 1

---

C=C(OC)C(F)CCC=N < CO/C(C)=C(/F)CCC=N < C=C(OC)[C@@]1(F)CC[C@H]1N < CO/C(C)=C(\F)CCC=N
0, 9 ± 3, 12 ± 3, 21 ± 3

---

C=C[C@@]1(C)C[C@](C)(O)C[C@@H]1C < C=CC1(C)CCOC(C)(C)C1 < C=CC(C)(C=C)CC(C)(C)O < CC(C)(O)C[C@]1(C)[C@@H]2CC[C@@H]21
0, 21 ± 2, 84 ± 2, 116 ± 2

---

C=C1COC(=O)/C1=C\Cl < C#C/C(=C/Cl)C(=O)OC < COC1=C2C(=CO1)C2Cl
0, 134 ± 3, 347 ± 3

---

B/C(C)=C(/CC)C(C)Cl < BC(C)(Cl)/C(=C\C)CC < B[C@@H](C)[C@@](Cl)(C=C)CC
0, 27 ± 3, 30 ± 3

---

C=C1OC(=S)CC1(C)OC < C=C1OC(=S)CCC1OC < C=C1OC(=C)C(C)(OC)S1 < C=C=C(CCC(=O)S)OC < C=C(S)OC(=C)C(=C)OC
0, 27 ± 3, 45 ± 3, 79 ± 3, 123 ± 3

---

CNC1=NN[C@@H](C)C[C@H]1C < C/C=C/[C@@H](C)[C@@H](N=N)NC < C=CC[C@@H](C)[C@@H](N=N)NC < CNC1=N[NH2+][C@@H](C)[CH-][C@H]1C
0, 128 ± 3, 132 ± 3, 273 ± 3